Loss of water, calculated barrier and reaction energy (electronic energies, gas phase; products apart, ions in contact; closed-shell steps only)

(barrier, reaction energy; kJ/mol)
- OC=C=C(O)CO → O.O=CC#CCO: 173 ± 1, 39 ± 1
- CC(C)C[OH2+] → C[CH+]CC.O: 108 ± 1, 40 ± 1
- CCN(O)C(C)CO → C=C(C)N(O)CC.O: 312 ± 2, 33 ± 2
- C=C(O)C(=O)C(C)C → C#CC(=O)C(C)C.O: 359 ± 1, 157 ± 1
- C[C@@]1(F)OCCN[C@@H]1O → CC1(F)C=NCCO1.O: 248 ± 3, 56 ± 3
- C=C(N)/C(C)=N/CO → C=NC(=C)C(=C)N.O: 234 ± 2, 79 ± 2
- CC(C)(C[OH2+])c1ccco1 → CC1(C)C[O+]2C=CC=C21.O: 137 ± 2, 132 ± 2
- C/C=N/C(C)CN(C)O → C=NCC(C)/N=C/C.O: 267 ± 3, -88 ± 3
- C[C@@H](O)[C@@H]1CCO[C@]1(C)N → C/C=C1/CCOC1(C)N.O: 333 ± 3, 66 ± 3
- C/C=C/CC(O)CC → C/C=C/C=C/CC.O: 292 ± 1, 44 ± 1
- CC(C)(O)C(O)CO → C=C(C)C(O)CO.O: 289 ± 1, 77 ± 1
- CB/C(=C/C)C(O)=C=CO → C#CC(=O)/C(BC)=C\C.O: 182 ± 3, 27 ± 3
- C=CC(C)(O)NCC → C=C=C(C)NCC.O: 237 ± 2, 110 ± 2
- C/C(=C/CO)P(C)N → C=C=C(C)P(C)N.O: 330 ± 2, 77 ± 2
- CC/C(C)=N\C(O)O → CC/C(C)=N\C=O.O: 179 ± 2, 25 ± 2